[1,4] hydrogen shift: 12 computed examples (gas phase, electronic energies; closed-shell steps only; machine-learned potential)

barrier in kcal/mol
C/N=C\N=C\ON → C/N=C\[NH+]=C\O[NH-]: 31.1 ± 0.5
CC(=C=O)N(S)CF → C/C(C=O)=[N+](\[S-])CF: 51.2 ± 2.1
C=C=C(CCC)N=O → C#C/C(CCC)=[NH+]/[O-]: 53.2 ± 0.8
C=C1CNC(C)=C1N → CC1=[NH+]CC(C)=C1[NH-]: 56.6 ± 0.6
C=NC1=CSCC1 → C#[N+][C-]1CCSC1: 58.8 ± 0.5
CC#CC(=O)CN → CC=C=C([O-])C=[NH2+]: 63.9 ± 0.5
CC/C(C)=C(/C=O)CC=N → CCC(C)/C(=C/[O-])CC#[NH+]: 64.7 ± 0.7
C=C(Cl)/C(CC)=N/OC → C=C(Cl)/C(=C/C)[N-][OH+]C: 66.4 ± 0.6
NC1=C(Br)N(N)CC1 → [NH-][N+]1=C(Br)C(N)CC1: 70.8 ± 0.6
CC/C(CN)=C(\C)SN → CCC(CN)C(C)=S=N: 77.5 ± 0.6
C=C1CBOC1=S → CC1=C([S-])[O+]=BC1: 79.5 ± 0.5
C=C1N=C(F)CC(C)N1 → CC1=[NH+][C-](C)N=C(F)C1: 80.0 ± 0.7